Calculated reactions, lowest barriers found (gas phase, no zero-point energy; relative to separate molecules; products apart, ions in contact; closed-shell steps only; machine-learned potential)

CC1(CN)CC=C1C#N
1. C=C/C(C#N)=C(/C)CN; Ea = 36 ± 1 kcal/mol, ΔE -8 ± 1 kcal/mol
2. C=C/C(C#N)=C(\C)CN; Ea = 39 ± 1 kcal/mol, ΔE -9 ± 1 kcal/mol
3. C=N.CC1=C(C#N)CC1; Ea = 54 ± 1 kcal/mol, ΔE 21 ± 1 kcal/mol
4. CC12CC=C1C(=N)NC2; Ea = 82 ± 1 kcal/mol, ΔE 9 ± 1 kcal/mol

C#CC(=C)[SiH2]OCC
1. C#CC(=C)[SiH2]O.C=C; Ea = 69 ± 1 kcal/mol, ΔE 16 ± 1 kcal/mol
2. C#C[C@@H]1C[C@H](C)O[SiH2]1; Ea = 94 ± 1 kcal/mol, ΔE -16 ± 1 kcal/mol

C#CNC1=CN1.CC1(C)C[SiH2]1
1. CC1(C)C[SiH]1C[C]NC1=CN1; Ea = 31 ± 1 kcal/mol, ΔE -16 ± 1 kcal/mol

CCS/C=C1\CCNC1
1. C=C(CC=N)CSCC; Ea = 75 ± 2 kcal/mol, ΔE 7 ± 1 kcal/mol
2. C1C[C@@H]([C@H]2CCS2)CN1; Ea = 102 ± 1 kcal/mol, ΔE 0 ± 1 kcal/mol

CON1CC=NC1
1. C1=NCN=C1.CO; Ea = 52 ± 1 kcal/mol, ΔE -26 ± 1 kcal/mol
2. C1=NC=NC1.CO; Ea = 56 ± 1 kcal/mol, ΔE -26 ± 1 kcal/mol

CC(C)(S)C[OH2+]
1. CC(C)([SH2+])CO; Ea = 2 ± 1 kcal/mol, ΔE -4 ± 1 kcal/mol
2. CC1(C)C[SH+]1.O; Ea = 8 ± 1 kcal/mol, ΔE -9 ± 1 kcal/mol
3. CCC(C)=[SH+].O; Ea = 24 ± 1 kcal/mol, ΔE -10 ± 1 kcal/mol

BrC1C2=C1CC2.OC12CCN1S2
1. Br[C@@H]1[C@@H]2CC[C@]12O[C@@]12CCN1S2; Ea = 28 ± 1 kcal/mol, ΔE -72 ± 1 kcal/mol

COC/C(C)=C/NN
1. C=C(C)CNN.C=O; Ea = 51 ± 1 kcal/mol, ΔE 12 ± 1 kcal/mol
2. COCC(C)/C=N/N; Ea = 64 ± 1 kcal/mol, ΔE -9 ± 1 kcal/mol
3. COCC(C)/C=[NH+]/[NH-]; Ea = 75 ± 1 kcal/mol, ΔE 12 ± 1 kcal/mol

O=CC/C([O-])=C\C(=O)COc1ccccc1
1. O=C1C[C@@H]([O-])O[C@@]2(COc3ccccc32)C1; Ea = 52 ± 1 kcal/mol, ΔE 5 ± 1 kcal/mol
2. O=CCC(=O)[C@@H]1\C=C/C=C\C=C2\OC[C@]21[O-]; Ea = 108 ± 1 kcal/mol, ΔE 65 ± 1 kcal/mol

CSC1(F)CCCN=C1C
1. CSC1=C(C)N=CCC1.F; Ea = 55 ± 1 kcal/mol, ΔE 11 ± 1 kcal/mol
2. CC1=NCCC=C1F.CS; Ea = 61 ± 2 kcal/mol, ΔE 22 ± 1 kcal/mol
3. C=C1NCCCC1(F)SC; Ea = 71 ± 1 kcal/mol, ΔE 8 ± 1 kcal/mol
4. C=C.C=N/C(C)=C(/F)SC; Ea = 72 ± 1 kcal/mol, ΔE 52 ± 1 kcal/mol
5. C=C.C=N/C(C)=C(\F)SC; Ea = 72 ± 1 kcal/mol, ΔE 52 ± 1 kcal/mol

CC[C@@]1(O)CN=CB(C)[C@@H]1C
1. C[B-]1=C[NH+]2CCC(O)(C2)C1C; Ea = 54 ± 2 kcal/mol, ΔE 16 ± 1 kcal/mol
2. CCC12C[NH+]3C(O1)[B-]3(C)C2C; Ea = 61 ± 1 kcal/mol, ΔE -8 ± 1 kcal/mol
3. C/C=C1/CN=CB(C)C1C.O; Ea = 68 ± 1 kcal/mol, ΔE 14 ± 1 kcal/mol
4. CCC(=O)C(C)B(C)/C=N\C; Ea = 86 ± 1 kcal/mol, ΔE 9 ± 1 kcal/mol
5. CB1C=NCC(=O)C1C.CC; Ea = 87 ± 1 kcal/mol, ΔE 9 ± 1 kcal/mol

N#C/C=C\[N+](=O)[O-].[CH2-][S+](C)C
1. C=O.CSC.N#C/C=C\N=O; Ea = 15 ± 1 kcal/mol, ΔE -41 ± 1 kcal/mol